Calculated reactions, lowest barriers found (gas phase, no zero-point energy; products apart, ions in contact)

reactant: N#CC/C=C/CBr
product: C=CC(Br)CC#N
barrier: 46.6 ± 2.1 kcal/mol
reaction energy: 0.9 ± 0.5 kcal/mol

reactant: N#CC/C=C/CBr
product: BrC/C=C/C1C=N1
barrier: 77.0 ± 2.1 kcal/mol
reaction energy: 41.6 ± 0.5 kcal/mol

reactant: N#CC/C=C/CBr
product: C#CCBr.C=C=N
barrier: 86.9 ± 0.5 kcal/mol
reaction energy: 64.7 ± 0.5 kcal/mol

reactant: N#CC/C=C/CBr
product: C#N.C=C/C=C\Br
barrier: 90.6 ± 0.5 kcal/mol
reaction energy: 27.9 ± 0.5 kcal/mol

* * *

reactant: CC(=O)/C=C\CBr
product: C/C(O)=C/C=C/Br
barrier: 32.1 ± 0.5 kcal/mol
reaction energy: 7.2 ± 0.5 kcal/mol

reactant: CC(=O)/C=C\CBr
product: CC1=[O+]CC=C1.[Br-]
barrier: 33.5 ± 0.5 kcal/mol
reaction energy: 29.2 ± 0.5 kcal/mol

reactant: CC(=O)/C=C\CBr
product: C=CC(Br)C(C)=O
barrier: 49.9 ± 2.1 kcal/mol
reaction energy: 2.0 ± 0.5 kcal/mol

reactant: CC(=O)/C=C\CBr
product: C=C(O)/C=C\CBr
barrier: 67.7 ± 0.5 kcal/mol
reaction energy: 10.1 ± 0.5 kcal/mol

reactant: CC(=O)/C=C\CBr
product: CC(O)=C=CCBr
barrier: 70.1 ± 0.5 kcal/mol
reaction energy: 23.8 ± 0.5 kcal/mol

reactant: CC(=O)/C=C\CBr
product: O=C1CC1CCBr
barrier: 77.5 ± 2.1 kcal/mol
reaction energy: 25.0 ± 0.5 kcal/mol

reactant: CC(=O)/C=C\CBr
product: C.O=C=C/C=C\Br
barrier: 83.8 ± 0.5 kcal/mol
reaction energy: 23.1 ± 0.5 kcal/mol

* * *

reactant: Cc1ccc(/C=C\CBr)cc1
product: CC1=CC/C(=C\C=C/Br)C=C1
barrier: 54.8 ± 0.9 kcal/mol
reaction energy: 27.0 ± 0.8 kcal/mol

* * *

reactant: CC(=O)C/C=C/CBr
product: Br.C=C/C=C/C(C)=O
barrier: 50.5 ± 0.6 kcal/mol
reaction energy: 14.9 ± 0.6 kcal/mol

reactant: CC(=O)C/C=C/CBr
product: C=C(O)C/C=C/CBr
barrier: 69.1 ± 0.6 kcal/mol
reaction energy: 11.3 ± 0.6 kcal/mol